Calculated reactions, lowest barriers found (gas phase, no zero-point energy; products apart; closed-shell steps only)

reaction, barrier, reaction energy (kcal/mol)
CC(CS)OC/C=N/O>>C=CNO.CC(=O)CS  57.6 ± 0.7  12.3 ± 0.6
CC(CS)OC/C=N/O>>CC(CS)OCC#N.O  62.1 ± 0.7  -29.4 ± 0.6
CC(CS)OC/C=N/O>>CC(CS)O/C=C/NO  65.9 ± 0.7  12.1 ± 0.6
CC(CS)OC/C=N/O>>C=CCS.OC/C=N/O  68.7 ± 0.6  18.1 ± 0.6
CC(CS)OC/C=N/O>>C=CN=O.CC(O)CS  80.7 ± 0.7  26.0 ± 0.6
CC(CS)OC/C=N/O>>C=S.CCOC/C=N/O  82.2 ± 0.6  28.9 ± 0.6
CC(CS)OC/C=N/O>>CC1CSN(O)CCO1  85.6 ± 0.6  2.8 ± 0.6
CC(CS)OC/C=N/O>>ON[C@H]1CO[C@@H](CS)C1  92.3 ± 0.6  -4.5 ± 0.6
CC(=C=C=C(F)Cl)SCS>>CC#C/C=C(/F)Cl.S=CS  37.4 ± 0.7  5.2 ± 0.7
CC(=C=C=C(F)Cl)SCS>>C[C@H]1C#C[C@](F)(Cl)SCS1  43.6 ± 0.7  -7.8 ± 0.7
CC(=C=C=C(F)Cl)SCS>>C=S.CC(S)=C=C=C(F)Cl  49.4 ± 0.7  27.6 ± 0.7
CC(=C=C=C(F)Cl)SCS>>CC1=C(C#CCl)S1.FCS  81.7 ± 0.7  44.1 ± 0.7
O=COC(=O)C1CO1>>O=COCC1OC1=O  39.7 ± 0.3  0.9 ± 0.3
O=COC(=O)C1CO1>>O=C=C1CO1.O=CO  48.5 ± 0.3  46.6 ± 0.3
O=COC(=O)C1CO1>>CC(=O)C(=O)OC=O  64.5 ± 2.1  -24.5 ± 0.3
O=COC(=O)C1CO1>>O=CO/C(O)=C1/CO1  79.0 ± 0.3  27.7 ± 0.3
O=COC(=O)C1CO1>>O=CO[C@]1(O)[C@H]2O[C@H]21  81.8 ± 0.3  48.3 ± 0.3